Isomers by computed energy, kcal/mol (gas phase, no zero-point energy; best shapes found; ±0.6 kcal/mol)

CCCC(=S)C=C=O < CCCC#CC(O)=S < CCCC(S)=C=C=O < CCCC(=S)C#CO
0.0, 16.0, 18.2, 35.3